Calculated barriers (gas phase, no zero-point energy; closed-shell steps only; from a machine-learned potential)

reactant: C=CC1=NCCC=C1OC
product: C=CC1=C(OC)CCC=N1
barrier: 47 ± 1 kcal/mol

reactant: C=CC1=NCCC=C1OC
product: C=CC1=C(OC)C=CCN1
barrier: 49 ± 1 kcal/mol

reactant: C=CC1=NCCC=C1OC
product: C=C/C(N=C)=C(/C=C)OC
barrier: 68 ± 2 kcal/mol

---

reactant: CCNB(N)[SH+][BH-]1C=NC1C
product: C=NC(C)BSB(N)NCC
barrier: 22 ± 1 kcal/mol

---

reactant: C/C=C1/CC1SC
product: C=S.CCC1=CC1
barrier: 56 ± 1 kcal/mol

reactant: C/C=C1/CC1SC
product: C=CC1=CC1.CS
barrier: 66 ± 1 kcal/mol

reactant: C/C=C1/CC1SC
product: C=C(C=S)C(C)C
barrier: 84 ± 2 kcal/mol

---

reactant: F[C@@H]1S[C@H]1Cl
product: F/C(S)=C/Cl
barrier: 54 ± 2 kcal/mol

reactant: F[C@@H]1S[C@H]1Cl
product: F/C=C(\S)Cl
barrier: 60 ± 2 kcal/mol